Calculated reactions, lowest barriers found (electronic energies, gas phase; reactants and products apart; closed-shell steps only; from a machine-learned potential, ±3 kJ/mol)

Start: C=[O+][O-].COP(=O)(OC)OCS(C)=O

| product | reaction energy (kJ/mol) | barrier (kJ/mol) | kind |
|---|---|---|---|
| COP1(OC)(OCS(C)=O)OCOO1 | -126 | -23 | [3+2] cycloaddition |
| COP(=O)(OC)OCS1(C)OCOO1 | -71 | -13 | [3+2] cycloaddition |
| CO[P+](OC)(O/C=S(/C)[O-])OCOO | 39 | 41 | addition |


Start: CN=[N+]=[N-].COP(=O)(OC)OCS

| product | reaction energy (kJ/mol) | barrier (kJ/mol) | kind |
|---|---|---|---|
| COP1(OC)(OCS)N=NN(C)O1 | 201 | 272 | [3+2] cycloaddition |


Start: CC[C@@](N)(CCF)[C@@H](C)S

| product | reaction energy (kJ/mol) | barrier (kJ/mol) | kind |
|---|---|---|---|
| C=C[C@](N)(CC)[C@@H](C)S.F | 50 | 253 | loss of hydrogen fluoride |
| CC/C(=C/CF)C(C)S.N | 69 | 286 | loss of ammonia |
| C=CC(N)(CC)CCF.S | 93 | 292 | loss of hydrogen sulfide |
| CC/C(CCF)=C(/C)S.N | 51 | 293 | loss of ammonia |
| CC.CC(S)C(=N)CCF | 59 | 412 | loss of ethane |